Computed reactions, easiest found (gas phase, no zero-point energy; reactants and products apart; closed-shell steps only)

# CN[C@H]1CCOC[C@H]1C
→ CCCOCC/C=N/C: energy change 14.1 ± 0.6 kcal/mol, barrier 101.1 ± 0.6 kcal/mol
→ CCCOCC/C=N\C: energy change 16.8 ± 0.6 kcal/mol, barrier 103.6 ± 0.6 kcal/mol
# C=C=C1C=CN1
→ C=C=C=CC=N: energy change -15.3 ± 0.5 kcal/mol, barrier 27.0 ± 0.4 kcal/mol  (ring opening)
→ C=C=C1C[C]N1: energy change 25.1 ± 0.4 kcal/mol, barrier 63.6 ± 0.4 kcal/mol  ([1,2] hydrogen shift)
→ C=CC1=NC=C1: energy change 4.9 ± 0.4 kcal/mol, barrier 65.1 ± 0.4 kcal/mol  ([1,3] hydrogen shift)
# CC1C=CCON1
→ C=CCC(C)N=O: energy change 12.7 ± 0.5 kcal/mol, barrier 50.7 ± 0.5 kcal/mol
→ CC(=N)/C=C\CO: energy change -31.6 ± 0.5 kcal/mol, barrier 63.8 ± 0.5 kcal/mol
→ CC(N)/C=C\C=O: energy change -32.1 ± 0.5 kcal/mol, barrier 65.5 ± 0.5 kcal/mol
→ CNC1C=CCO1: energy change -24.6 ± 0.5 kcal/mol, barrier 81.4 ± 0.5 kcal/mol
# C=N[Si](C)(Cl)C(C)=O
→ C=[N+](C(C)=O)[Si-](C)Cl: energy change 33.2 ± 0.6 kcal/mol, barrier 51.5 ± 0.6 kcal/mol  ([1,2] shift of a group)
→ C[C@]12OCN1[Si@@]2(C)Cl: energy change 45.4 ± 0.6 kcal/mol, barrier 51.9 ± 0.6 kcal/mol
→ C=N[Si](C)(Cl)C(=C)O: energy change 6.2 ± 0.6 kcal/mol, barrier 67.0 ± 0.6 kcal/mol  ([1,3] hydrogen shift)
→ C#N.CC(=O)[SiH](C)Cl: energy change 25.8 ± 0.6 kcal/mol, barrier 67.6 ± 0.6 kcal/mol  (loss of hydrogen cyanide)
→ C/N=[Si](/C)Cl.C=C=O: energy change 47.2 ± 0.6 kcal/mol, barrier 73.5 ± 0.6 kcal/mol  (loss of ketene)
# CB(O)P.CC1C=C1CN
→ C[C@H]1[C@H](C)C1(CN)B(O)P: energy change -46.5 ± 0.7 kcal/mol, barrier 27.6 ± 0.7 kcal/mol
# N=NCCOC=O
→ C=CN=N.O=CO: energy change 11.7 ± 0.5 kcal/mol, barrier 52.6 ± 0.5 kcal/mol  (loss of formic acid)
→ CCOC=O.N#N: energy change -56.5 ± 0.5 kcal/mol, barrier 53.6 ± 2.1 kcal/mol  (loss of nitrogen)
→ N=NCCO.[C-]#[O+]: energy change 10.6 ± 0.5 kcal/mol, barrier 74.6 ± 0.5 kcal/mol  (loss of carbon monoxide)
→ CCN=N.O=C=O: energy change -21.5 ± 0.5 kcal/mol, barrier 87.4 ± 0.5 kcal/mol  (loss of carbon dioxide)